Computed reactions, easiest found (electronic energies, gas phase; reactants and products apart; machine-learned potential, ±0.7 kcal/mol)

{
 "reactant": "ClC1=CC1.N",
 "reactions_kcal_mol": [
  {
   "product": "[NH3+]C1(Cl)[CH-]C1",
   "barrier": 28,
   "reaction_energy": 26,
   "type": "addition"
  },
  {
   "product": "[CH2-]/C(Cl)=C/[NH3+]",
   "barrier": 30,
   "reaction_energy": 1
  },
  {
   "product": "[NH3+]C1C[C-]1Cl",
   "barrier": 31,
   "reaction_energy": 24,
   "type": "addition"
  },
  {
   "product": "[CH2-]/C(Cl)=C\\[NH3+]",
   "barrier": 33,
   "reaction_energy": 1
  }
 ]
}

{
 "reactant": "CCC1=CC1.N",
 "reactions_kcal_mol": [
  {
   "product": "CCC1([NH3+])[CH-]C1",
   "barrier": 34,
   "reaction_energy": 32,
   "type": "addition"
  },
  {
   "product": "CC[C-]1CC1[NH3+]",
   "barrier": 37,
   "reaction_energy": 34,
   "type": "addition"
  }
 ]
}

{
 "reactant": "C1=CC1.N",
 "reactions_kcal_mol": [
  {
   "product": "[NH3+]C1[CH-]C1",
   "barrier": 33,
   "reaction_energy": 30,
   "type": "addition"
  },
  {
   "product": "[CH2-]/C=C\\[NH3+]",
   "barrier": 38,
   "reaction_energy": 4
  }
 ]
}

{
 "reactant": "C[Si](C)(C)C1=CC1.N",
 "reactions_kcal_mol": [
  {
   "product": "C[Si](C)(C)C1([NH3+])[CH-]C1",
   "barrier": 37,
   "reaction_energy": 35,
   "type": "addition"
  },
  {
   "product": "C1=CC1.C[Si](C)(C)N",
   "barrier": 45,
   "reaction_energy": -4
  }
 ]
}

{
 "reactant": "CS(=O)(=O)C1=CC1.Nc1ccccc1",
 "reactions_kcal_mol": [
  {
   "product": "CS1(=O)=C2CC2C2C(N)=CC=CC2O1",
   "barrier": 37,
   "reaction_energy": 22,
   "type": "[4+2] cycloaddition"
  }
 ]
}

{
 "reactant": "C1=C(c2ccccc2)C1.Nc1ccccc1",
 "reactions_kcal_mol": [
  {
   "product": "N[C@]12C=C[C@H](C=C1)[C@@H]1C[C@@]12c1ccccc1",
   "barrier": 19,
   "reaction_energy": -13,
   "type": "[4+2] cycloaddition"
  },
  {
   "product": "NC1=C[C@@H]2C=C[C@H]1[C@H]1C[C@@]21c1ccccc1",
   "barrier": 22,
   "reaction_energy": -17,
   "type": "[4+2] cycloaddition"
  }
 ]
}

{
 "reactant": "Nc1ccccc1.SC1=CC1",
 "reactions_kcal_mol": [
  {
   "product": "N=C1C=CC=CC1C1(S)CC1",
   "barrier": 26,
   "reaction_energy": -21,
   "type": "addition"
  },
  {
   "product": "NC1=CC=C[C@@H]([C@H]2CC2=S)C1",
   "barrier": 31,
   "reaction_energy": -9,
   "type": "addition"
  },
  {
   "product": "N[C@@]1([C@H]2CC2=S)C=CC=CC1",
   "barrier": 31,
   "reaction_energy": -5,
   "type": "addition"
  },
  {
   "product": "NC1=CC=CC[C@@H]1[C@@H]1CC1=S",
   "barrier": 38,
   "reaction_energy": -9,
   "type": "addition"
  },
  {
   "product": "NC1=CC=CC[C@@H]1[C@@H]1C=C1S",
   "barrier": 41,
   "reaction_energy": 7,
   "type": "addition"
  },
  {
   "product": "N[C@@H]1C=CC=C[C@H]1[C@@H]1C=C1S",
   "barrier": 48,
   "reaction_energy": 12,
   "type": "addition"
  }
 ]
}

{
 "reactant": "C1=CC1.Nc1ccccc1",
 "reactions_kcal_mol": [
  {
   "product": "N[C@]12C=C[C@H](C=C1)[C@@H]1C[C@@H]12",
   "barrier": 24,
   "reaction_energy": -18,
   "type": "[4+2] cycloaddition"
  },
  {
   "product": "N=C1C=CC=CC1C1CC1",
   "barrier": 32,
   "reaction_energy": -24,
   "type": "addition"
  }
 ]
}

{
 "reactant": "BrC1=CC1.Nc1ccccc1",
 "reactions_kcal_mol": [
  {
   "product": "N[C@]12C=C[C@H](C=C1)[C@@H]1C[C@@]12Br",
   "barrier": 19,
   "reaction_energy": -20,
   "type": "[4+2] cycloaddition"
  },
  {
   "product": "NC1=C[C@@H]2C=C[C@H]1[C@@]1(Br)C[C@@H]21",
   "barrier": 22,
   "reaction_energy": -24,
   "type": "[4+2] cycloaddition"
  },
  {
   "product": "NC1=CC=CC[C@@H]1[C@@H]1C=C1Br",
   "barrier": 41,
   "reaction_energy": 6,
   "type": "addition"
  },
  {
   "product": "NC1(C2=C(Br)C2)C=CCC=C1",
   "barrier": 52,
   "reaction_energy": 12,
   "type": "addition"
  }
 ]
}

{
 "reactant": "B.ClC1=CC1",
 "reactions_kcal_mol": [
  {
   "product": "B/C=C(\\C)Cl",
   "barrier": 7,
   "reaction_energy": -78
  }
 ]
}

{
 "reactant": "B.COC(=O)C1=CC1",
 "reactions_kcal_mol": [
  {
   "product": "BC1C=C1C(=O)OC.[H][H]",
   "barrier": 14,
   "reaction_energy": -1
  }
 ]
}

{
 "reactant": "B.[SiH3]C1=CC1",
 "reactions_kcal_mol": [
  {
   "product": "B/C=C(\\C)[SiH3]",
   "barrier": 9,
   "reaction_energy": -65
  },
  {
   "product": "BC1C=C1[SiH3].[H][H]",
   "barrier": 13,
   "reaction_energy": -3
  }
 ]
}